Isomers by computed energy, kcal/mol (gas phase, electronic energies; best shapes found; machine-learned potential, ±0.6 kcal/mol)

isomer,energy
CC(=O)/C=C(/N)CO,0.0
CC(O)=C=C(N)CO,31.6
CC([O-])=C=C([NH3+])CO,59.6

isomer,energy
C=CC1=CCC(Cl)=C1N,0.0
NC1=C(Cl)CC2CC=C12,24.1
NC1=C2[C@@H]3C[C@@]1(Cl)C[C@H]23,49.1

isomer,energy
N#C[C@H]1SC[C@H]1N,0.0
NC1C=C=NSC1,44.2
C#CNSCC=N,49.4

isomer,energy
CC(Br)C1=C(F)CCS1,0.0
C=C/C(F)=C(\S)C(C)Br,13.3
C/C=C(/F)C(=S)C(C)Br,14.8
C=C[C@]1(F)S[C@H]1[C@H](C)Br,14.8
C/C=C(F)\C(S)=C(/C)Br,15.2
CC/C(F)=C1/SC1(C)Br,22.4

isomer,energy
CCNCOBr,0.0
CCNOCBr,3.7
CC[NH+]([O-])CBr,17.5

isomer,energy
C=CCC(=S)C(C)=O,0.0
C=CCC1(C)SC1=O,1.2
C=CCC1(C)OC1=S,17.0